Computed reactant, transition state and product (gas phase, no zero-point energy; ±0.03 eV)

O=C1[C@H](CCO)N2C[C@@H]12 → O=C=CC/N=C/CCO

18
reactant, positions in Å
O 1.968 -0.940 -0.559
C 1.189 -0.043 -0.735
C -0.093 0.403 -0.022
C -1.037 -0.747 0.264
C -0.585 -1.563 1.455
O -0.606 -0.709 2.595
N -0.482 1.167 -1.266
C 0.537 2.192 -1.397
C 0.879 0.834 -1.897
H 0.015 1.048 0.849
H -1.103 -1.391 -0.613
H -2.031 -0.341 0.454
H 0.420 -1.952 1.281
H -1.268 -2.405 1.595
H -0.206 -1.176 3.329
H 0.323 2.928 -2.156
H 1.015 2.566 -0.500
H 1.010 0.611 -2.945

18
transition state, 1.11 eV above the reactant
O 1.332 -1.335 -1.050
C 1.016 -0.178 -1.093
C -0.306 0.392 -0.089
C -1.127 -0.769 0.405
C -0.471 -1.470 1.575
O -0.411 -0.535 2.649
N -0.714 1.033 -1.223
C 0.316 2.025 -1.505
C 1.298 0.961 -1.857
H 0.156 1.003 0.692
H -1.284 -1.475 -0.409
H -2.102 -0.395 0.722
H 0.528 -1.807 1.296
H -1.067 -2.342 1.857
H 0.074 -0.934 3.372
H 0.056 2.636 -2.366
H 0.569 2.656 -0.646
H 2.084 1.012 -2.598

18
product, -0.49 eV relative to the reactant
O 2.170 -1.714 -1.938
C 2.042 -0.560 -1.998
C -0.665 0.577 0.082
C -1.618 -0.406 0.682
C -0.968 -1.208 1.795
O -0.585 -0.294 2.816
N -0.277 0.463 -1.121
C 0.678 1.449 -1.597
C 1.926 0.749 -2.065
H -0.303 1.380 0.730
H -1.964 -1.080 -0.100
H -2.476 0.126 1.099
H -0.097 -1.740 1.404
H -1.679 -1.943 2.180
H -0.142 -0.782 3.512
H 0.222 1.979 -2.435
H 0.924 2.189 -0.824
H 2.757 1.292 -2.488

Changing bonds at start, saddle and product (Å; atoms numbered as listed): C2–C3 1.53, 1.76, 3.60; N7–C9 1.54, 2.11, 2.41